Isomers, calculated energies in kcal/mol (gas phase, no zero-point energy; best shapes found; ±0.6 kcal/mol)

isomer,energy
CO[C@H]1CPC[C@H]1C,0.0
C=CC(C)CPOC,8.1
C=PCC(C)COC,20.8

isomer,energy
C=C1O[C@H](SC)[C@@]1(F)C(C)=S,0.0
C#C[C@](F)(C(C)=S)[C@H](O)SC,10.3
C#C[C@](F)(C(=C)S)[C@H](O)SC,15.8

isomer,energy
CC1(C)CC(P)CN1,0.0
CNC(C)(C)C1CP1,13.2
CNC(C)(C)CC=P,17.2
CNC(C)(C)/C=C/P,18.1
CN1C(CP)C1(C)C,24.8
C[NH2+]C(C)(C)/[C-]=C/P,80.6

isomer,energy
NCOC(=O)CP(=O)(O)O,0.0
NCO/C(O)=C/P(=O)(O)O,19.7
NCOC(=O)CP(=O)([O-])[OH2+],29.8

isomer,energy
OB(O)c1ccco1,0.0
O=CC=C=CB(O)O,28.5
C=C=CC(=O)B(O)O,35.1
OB1OC12CC=CO2,50.3
OB1O[C@H](O)[C@H]2C=C12,65.5

isomer,energy
O=C(O)COC(=O)CN[N+](=O)[O-],0.0
O=C(O)COC(=O)C/N=[N+](\[O-])O,9.5
N=[N+]([O-])OCC(=O)OCC(=O)O,18.1